Loss of carbon monoxide, calculated barrier and reaction energy (electronic energies, gas phase; products apart; closed-shell steps only; ±0.02 eV)

barrier, reaction energy in eV
- NNC(=O)C(=O)Cl → NNC(=O)Cl.[C-]#[O+]: 2.01, 0.08
- N#CC(=C=S)C=O → N#CC=C=S.[C-]#[O+]: 2.71, 0.10
- C[C@H]1CC(=O)[C@](C)(Br)OC1=O → CC(=O)C(=O)CC(C)Br.[C-]#[O+]: 2.74, 0.78
- CPC(=O)CF → CPCF.[C-]#[O+]: 3.01, 0.16
- C[C@]1(F)COC[C@@H]1C(=O)Cl → C[C@]1(F)COC[C@@H]1Cl.[C-]#[O+]: 3.76, 0.43
- C=C1NCC(=O)CC1C → C=NC(=C)C(C)C.[C-]#[O+]: 3.97, 0.93